Calculated barriers (gas phase, no zero-point energy; relative to separate molecules; closed-shell steps only)

reaction, barrier (kcal/mol)
C[C@H]1O[C@H](O)ON1S>>CC(N=S)OC(O)O,43.9 ± 0.6
C[C@H]1O[C@H](O)ON1S>>CC(O)N(S)OC=O,44.8 ± 0.6
C[C@H]1CN2C[C@@H]12.S/C=N\C=C\Cl>>C[C@H]1C[N+]2=C[C@@H]12.SC[N-]/C=C/Cl,64.6 ± 2.2
CC/C(O)=C(/OC)C(N)OC>>C=O.CCC(O)/C(=C/N)OC,48.7 ± 0.8
CC/C(O)=C(/OC)C(N)OC>>C=O.CCC(O)/C(=C\N)OC,74.5 ± 2.2
CC/C(O)=C(/OC)C(N)OC>>C/C=C(/O)[C@H](OC)[C@@H](N)OC,76.8 ± 0.8
C=C(CCl)C(F)=S>>FC1=C(CCl)CS1,38.2 ± 0.5
C=C(CCl)C(F)=S>>FCC(=C=S)CCl,64.7 ± 0.5
C=C(CCl)C(F)=S>>F[C@]12C[C@@]1(CCl)S2,65.0 ± 2.1
C=C(CCl)C(F)=S>>FC(=S)C1(Cl)CC1,68.9 ± 2.1
C=C(CCl)C(F)=S>>C=C1CSC1(F)Cl,69.8 ± 2.1